Calculated barriers (gas phase, no zero-point energy; relative to separate molecules; from a machine-learned potential, ±0.8 kcal/mol)

NC1=CN1S.O=C=C=NCS

| product | barrier (kcal/mol) | kind |
|---|---|---|
| N[C@@]12/C(=N/CS)C(=O)[C@@H]1N2S | -6.0 | [2+2] cycloaddition |
| NC1=C[N+]1(S)C([O-])=C=NCS | -5.3 | addition |